Calculated reactions, lowest barriers found (gas phase, electronic energies; products apart; closed-shell steps only)

{"reactant": "C[C@@]12COC(=N)[C@@H]1S2", "reactions_kcal_mol": [{"product": "CC1=C(S)C(=N)OC1", "barrier": 57.3, "reaction_energy": -6.2, "error": 2.1}, {"product": "C=C1COC(=N)C1S", "barrier": 61.5, "reaction_energy": 6.8, "error": 0.6}, {"product": "CC1=COC(=N)C1S", "barrier": 62.8, "reaction_energy": 2.6, "error": 0.6}, {"product": "C[C@]1(CO)S[C@H]1C#N", "barrier": 67.8, "reaction_energy": 4.9, "error": 0.6}, {"product": "CC12COC(N)=C1S2", "barrier": 72.1, "reaction_energy": 37.7, "error": 0.6, "type": "[1,3] hydrogen shift"}, {"product": "C=C1COC(N)=CS1", "barrier": 81.8, "reaction_energy": 12.8, "error": 0.6}, {"product": "CC1(COC#N)CS1", "barrier": 103.0, "reaction_energy": 20.3, "error": 0.6}]}

{"reactant": "CNC(=N)SC(C)[SiH3]", "reactions_kcal_mol": [{"product": "CN[C@@H]1N[SiH2][C@H](C)S1", "barrier": 42.2, "reaction_energy": -20.3, "error": 0.6}, {"product": "C=C[SiH3].CNC(N)=S", "barrier": 42.3, "reaction_energy": 12.2, "error": 0.6}, {"product": "CCS/C(=N/[SiH3])NC", "barrier": 45.2, "reaction_energy": -12.3, "error": 0.6}, {"product": "CC=[SiH2].CNC(N)=S", "barrier": 52.4, "reaction_energy": 30.1, "error": 0.6}, {"product": "CC1[SiH2]N(C)C(=N)S1.[H][H]", "barrier": 53.4, "reaction_energy": -6.2, "error": 0.6, "type": "loss of hydrogen"}, {"product": "CC([SiH3])S.CN=C=N", "barrier": 57.4, "reaction_energy": 24.5, "error": 0.6}, {"product": "CNC(=S)NC(C)[SiH3]", "barrier": 57.6, "reaction_energy": -5.6, "error": 0.6, "type": "[1,3] shift of a group"}, {"product": "CC([SiH3])S.CNC#N", "barrier": 58.9, "reaction_energy": 20.9, "error": 0.6}]}